Computed reactions and their energies (electronic energies, gas phase; relative to separate molecules; from a machine-learned potential, ±3 kJ/mol)

reaction, reaction energy (kJ/mol)
CC(O)C=O.COC(Cl)N=O -> CO/C(Cl)=N\O[C@H](O)[C@@H](C)O | -127